Lowest calculated barriers found (electronic energies, gas phase; products apart; closed-shell steps only)

reaction, reaction energy, barrier (kcal/mol)
FCC[SiH3] -> C=C.F[SiH3] | -17 ± 1 | 35 ± 1
FCC[SiH3] -> C=C[SiH3].F | +14 ± 1 | 60 ± 1
FCC[SiH3] -> C1C[SiH2]1.F | +22 ± 1 | 74 ± 1
FCC[SiH3] -> C=CF.[SiH4] | +31 ± 1 | 85 ± 1
FCC[SiH3] -> FCC=[SiH2].[H][H] | +56 ± 1 | 92 ± 1
FCC[SiH3] -> FC1C[SiH2]1.[H][H] | +52 ± 1 | 101 ± 1
CC#CC1=C=COC(=O)B1 -> CC#CC1=C=CO[BH-]1C#[O+] | -9 ± 1 | 17 ± 1
CC#CC1=C=COC(=O)B1 -> C=C=C=C1BC(=O)OC=C1 | -39 ± 1 | 48 ± 1
CC#CC1=C=COC(=O)B1 -> CC1=C=C2BC(=O)OC=C12 | +23 ± 2 | 49 ± 2
O=C1C[C@H]2CS[C@@H]1[C@H]2S -> OC1=CSCC(C=S)C1 | +23 ± 1 | 48 ± 1
O=C1C[C@H]2CS[C@@H]1[C@H]2S -> C[C@H]1CS[C@H]2C(=O)S[C@@H]12 | -3 ± 1 | 68 ± 1
O=C1C[C@H]2CS[C@@H]1[C@H]2S -> OC1=C[C@H]2CS[C@@H]1[C@H]2S | +15 ± 1 | 81 ± 1
O=C1C[C@H]2CS[C@@H]1[C@H]2S -> [O-]/C=C/[C@H]1C[S+]=C[C@H]1S | +68 ± 2 | 87 ± 1
CCCC(=O)O/N=C/N -> CCCC(=O)O.N#CN | -27 ± 1 | 41 ± 1
CCCC(=O)O/N=C/N -> CCCC(=O)ONC=N | +6 ± 1 | 51 ± 1
CCCC(=O)O/N=C/N -> C=C.C=C(O)O/N=C/N | +49 ± 1 | 72 ± 1
CCCC(=O)O/N=C/N -> CCCC(=O)C(N)N=O | +27 ± 1 | 73 ± 1
CN1C=C(O)N2NC12 -> CN1C=[NH+][N-]C(O)=C1 | -4 ± 1 | 9 ± 1
CN1C=C(O)N2NC12 -> C/N=C/C(O)=N\C=N | -40 ± 1 | 10 ± 2
CC(=O)O/N=C/C(C)(C)C -> CC(=O)O.CC(C)(C)C#N | -36 ± 1 | 34 ± 1
CC(=O)O/N=C/C(C)(C)C -> C=C=O.CC(C)(C)/C=[NH+]/[O-] | +48 ± 1 | 55 ± 1
CC(=O)O/N=C/C(C)(C)C -> C=C(O)O/N=C/C(C)(C)C | +22 ± 1 | 73 ± 1
CC(=O)C/C=N/OC(=O)CCC(C)=O -> C=C(O)C/C=N/OC(=O)CCC(C)=O | +11 ± 1 | 70 ± 1
CC(=O)C/C=N/OC(=O)CCC(C)=O -> C.CC(=O)C/C=N/OC(=O)CC=C=O | +30 ± 1 | 92 ± 1
C#CCC(C)F -> C#C/C=C/C.F | +13 ± 1 | 60 ± 1
C#CCC(C)F -> C#CCC=C.F | +18 ± 1 | 63 ± 1
C#CCC(C)F -> C=C=C.C=CF | +29 ± 1 | 64 ± 1
C#CCC(C)F -> CC1C/C1=C/F | +9 ± 1 | 79 ± 1
C#CCC(C)F -> C=C=CC(C)F | 0 ± 1 | 86 ± 1
C#CCC(C)F -> C.C#C/C=C\F | +24 ± 1 | 113 ± 1
CC1=CO[C@H](S)[C@H](F)C1 -> C[C@@H](C=O)C[C@@H](F)C=S | +8 ± 1 | 37 ± 1
CC1=CO[C@H](S)[C@H](F)C1 -> C/C(=C/O)CC(F)C=S | +13 ± 1 | 44 ± 1
C=C(C)C(CC)CC(C)C -> C=C.CC(C)=CCC(C)C | +24 ± 1 | 60 ± 1
CC(S)(C(=O)O)C(=O)F -> C/C(S)=C(/O)F.O=C=O | +13 ± 1 | 36 ± 1
CC(S)(C(=O)O)C(=O)F -> CC(S)=C=O.F.O=C=O | +20 ± 1 | 42 ± 1
CC(S)(C(=O)O)C(=O)F -> C[C@]1(C(=O)O)S[C@]1(O)F | +14 ± 1 | 42 ± 1
CC(S)(C(=O)O)C(=O)F -> CC1(C(=O)O)SC1=O.F | +24 ± 1 | 45 ± 1
CC(S)(C(=O)O)C(=O)F -> CC1(C(=O)F)SC1=O.O | +31 ± 1 | 52 ± 1
CC(S)(C(=O)O)C(=O)F -> C[C@]1(S)C(=O)O[C@@]1(O)F | +16 ± 1 | 55 ± 1
CC(S)(C(=O)O)C(=O)F -> C[C@]1(C(=O)O)S[C@@]1(O)F | +19 ± 1 | 91 ± 1
O=[N+]([O-])CCF -> C=CF.O=NO | +17 ± 1 | 55 ± 1
O=[N+]([O-])CCF -> C=C[N+](=O)[O-].F | +13 ± 1 | 63 ± 1
O=[N+]([O-])CCF -> [O-]/[N+](O)=C\CF | +14 ± 1 | 65 ± 1
O=[N+]([O-])CCF -> O=NOCCF | +2 ± 1 | 67 ± 1
O=[N+]([O-])CCF -> [O-]/[N+](O)=C/CF | +15 ± 1 | 69 ± 1